Loss of methylamine, calculated (gas phase, no zero-point energy; products apart; closed-shell steps only)

barrier, reaction energy in eV
CNC(O)(C(C)=O)C(=O)O>>CC(=O)C(=O)C(=O)O.CN  1.92 ± 0.03  +1.04 ± 0.03
COCC(N)(O)CN>>CN.COCC(N)=O  3.72 ± 0.03  +0.12 ± 0.02
NCC(N)(O)C(F)F>>CN.NC(=O)C(F)F  3.85 ± 0.03  +0.34 ± 0.02
CC[C@@H](C)[C@@](C)(NC)SC>>C=C(SC)C(C)CC.CN  3.01 ± 0.03  +0.64 ± 0.03
CCNCC(C)(O)CN>>CCNCC(C)=O.CN  3.64 ± 0.09  +0.64 ± 0.03
NCC(N)(O)CBr>>CN.NC(=O)CBr  3.72 ± 0.02  +0.20 ± 0.02